Lowest calculated barriers found (electronic energies, gas phase; products apart; closed-shell steps only; machine-learned potential)

From N=CO[C@H]1[C@@H](O)N1N
1. N=COC(C=O)NN; barrier 32.9 ± 0.6 kcal/mol   reaction energy -20.5 ± 0.6 kcal/mol
2. N/N=C/C=O.N=CO; barrier 37.4 ± 0.6 kcal/mol   reaction energy -18.3 ± 0.6 kcal/mol
3. N=COC(CO)N=N; barrier 41.0 ± 0.7 kcal/mol   reaction energy -15.6 ± 0.6 kcal/mol
4. N=CN(N)C(O)C=O; barrier 43.4 ± 0.6 kcal/mol   reaction energy -25.4 ± 0.6 kcal/mol
5. N=CO/C(CO)=N\N; barrier 54.3 ± 0.6 kcal/mol   reaction energy -23.1 ± 0.6 kcal/mol
6. N=CO[C-]1C(O)N1[NH3+]; barrier 60.5 ± 0.6 kcal/mol   reaction energy 53.0 ± 0.6 kcal/mol


From CSCC(C)(C)C1C=NC1
1. C#N.C=CC(C)(C)CSC; barrier 55.9 ± 2.1 kcal/mol   reaction energy -0.1 ± 0.7 kcal/mol
2. C1=CNC1.C=C(C)CSC; barrier 63.8 ± 0.7 kcal/mol   reaction energy 31.7 ± 0.7 kcal/mol
3. [C-]#[N+]CCC(C)(C)CSC; barrier 76.8 ± 0.7 kcal/mol   reaction energy -8.2 ± 0.7 kcal/mol


From C=C(CC)[C-]1C2O[S+]12
1. C=C(CC)C(=S)C=O; barrier 21.9 ± 2.1 kcal/mol   reaction energy -25.5 ± 0.6 kcal/mol
2. CCC1=C2SOC2C1; barrier 56.0 ± 0.6 kcal/mol   reaction energy 38.1 ± 0.6 kcal/mol